Isomers by computed energy, kcal/mol (electronic energies, gas phase; best shapes found; machine-learned potential, ±0.6 kcal/mol)

CC1CCSN(C)C1 < CN1CC(C)(C)CS1 < C=C(C)CN(C)SC
0.0, 0.3, 16.3

COC(=O)COC(=O)OCB(O)O < COC(=O)COC1(O)OCB(O)O1 < O=C(OCB(O)O)OCC1(O)CO1
0.0, 17.8, 30.6

CC1(C)SCCC=C1F < CC(C)=C(F)CCC=S < CC(C)=C(F)C/C=C/S < C=CSC(C)(C)C(=C)F
0.0, 18.0, 19.2, 21.5

C=N/N=C(/C)OC < C=NNC(=C)OC < COC1=[NH+][N-]CC1 < [CH]NNC(=C)OC < C=N[N-]C(=C)[OH+]C
0.0, 12.1, 23.2, 50.1, 64.3

CSC(=N)/C=C\N < CS/C(N)=C/C=N < CSC(=N)CC=N < CSC1=CC(N)N1
0.0, 5.0, 8.5, 29.8

COC(=O)OCc1ccc(C#N)cc1 < C=C1C=CC(C#N)=CC1OC(=O)OC < CO[C@@]1(O)OC=C2C=CC(C#N)=C[C@H]21
0.0, 30.8, 40.7